Calculated barriers (gas phase, electronic energies; relative to separate molecules; closed-shell steps only; from a machine-learned potential)

reaction, barrier (eV)
O=C=NC(O)C1CC1>>N#CO.O=CC1CC1  1.52 ± 0.02
O=C=NC(O)C1CC1>>N=C=O.O=CC1CC1  1.77 ± 0.02
O=C=NC(O)C1CC1>>O=C(O)/N=C/C1CC1  2.17 ± 0.02
O=C=NC(O)C1CC1>>N#CO.OC=C1CC1  2.57 ± 0.03
O=C=NC(O)C1CC1>>N=C=O.OC=C1CC1  2.92 ± 0.02
O=C=NC(O)C1CC1>>C1CC1.O=C=NC=O  3.53 ± 0.03
O=C=NC(O)C1CC1>>OC1=N[C@@H](O)[C@H]2C[C@@H]12  3.54 ± 0.02
C=C(P)CCO>>C=C(C)P.C=O  1.89 ± 0.02
C=C(P)CCO>>OCCC1CP1  2.30 ± 0.09
C=C(P)CCO>>CC(=P)CCO  2.94 ± 0.02
C=C(P)CCO>>PC1CCOC1  3.31 ± 0.02
C=C(P)CCO>>OCC1(P)CC1  3.49 ± 0.02
C=C(P)CCO>>C=C=P.CCO  4.30 ± 0.09
C/C(Cl)=C/SS.C=CN(C)PC>>C=CN(C)P(C)C(C)(Cl)CSS  1.66 ± 0.04
C/C(Cl)=C/SS.C=CN(C)PC>>C=C(Cl)[C@@H](SS)[C@H](C)N(C)PC  1.69 ± 0.04
C/C(Cl)=C/SS.C=CN(C)PC>>C=C(Cl)[C@@H](SS)[C@@H](C)N(C)PC  1.85 ± 0.04
CC(C)=NS.CC(O)ONN>>CC(ONN)OC(C)(C)NS  2.08 ± 0.03
C[C@@H](F)[C@@](C)(P)CP>>C=CC(C)(P)CP.F  2.63 ± 0.02
C[C@@H](F)[C@@](C)(P)CP>>C/C=C(/C)CP.FP  2.69 ± 0.03
C[C@@H](F)[C@@](C)(P)CP>>C=C(CP)C(C)F.P  2.97 ± 0.09
C1=C(C2=NC2)N1.CCSS>>CCS(=S)C1[NH2+]/C1=C1\C[N-]1  0.16 ± 0.03
C1=C(C2=NC2)N1.CCSS>>CCSSC(=C=NC)C=N  1.96 ± 0.03
C#CC(C)(/C=N/C)C1=CC1>>C#C[C@@]1(C)[C@@H](NC)C12C=C2  2.57 ± 0.03
CC1(Cl)C=C1SS>>CC1=CC1=S=S.Cl  0.65 ± 0.02
CC1(Cl)C=C1SS>>C/C(Cl)=C\[C]SS  0.99 ± 0.02
CC1(Cl)C=C1SS>>CC1=C(SS)C1Cl  1.05 ± 0.02
CC1(Cl)C=C1SS>>CC1=CC1(Cl)SS  1.09 ± 0.02
CC1(Cl)C=C1SS>>CC1(Cl)CC1=S=S  1.53 ± 0.02
CC1(Cl)C=C1SS>>CC(S)(Cl)C1=CS1  2.44 ± 0.02